Calculated start, saddle point and product (gas phase, no zero-point energy; from a machine-learned potential, ±0.03 eV)

CO[C@]1(C)N[C@@]1(O)C(=S)Cl → COC(C)(N)C(=O)C(=S)Cl

Start (Å)
C -0.27 -1.73 1.43
O 0.61 -1.46 0.34
C 0.20 -0.38 -0.44
C -1.07 -0.58 -1.19
N 1.34 0.26 -1.06
C 0.74 0.94 0.07
O 1.48 0.96 1.23
C -0.03 2.19 -0.14
S -0.30 2.89 -1.57
Cl -0.65 2.85 1.33
H -0.46 -0.81 2.00
H 0.23 -2.45 2.06
H -1.22 -2.14 1.08
H -1.32 0.31 -1.78
H -1.91 -0.79 -0.53
H -0.95 -1.42 -1.87
H 1.09 0.71 -1.93
H 1.94 0.12 1.27

Saddle point (Å), 1.86 eV above the start
C -0.22 -1.58 1.67
O 0.48 -1.55 0.42
C 0.15 -0.44 -0.33
C -1.00 -0.65 -1.27
N 1.34 0.22 -0.91
C 0.54 0.91 0.20
O 1.47 0.94 1.16
C -0.26 2.14 -0.09
S -0.29 2.94 -1.48
Cl -1.15 2.61 1.30
H 0.02 -0.69 2.25
H 0.14 -2.46 2.18
H -1.29 -1.66 1.51
H -1.21 0.23 -1.86
H -1.89 -0.91 -0.70
H -0.77 -1.48 -1.93
H 1.31 0.53 -1.88
H 2.07 0.35 0.08

Product (Å), -0.58 eV from the start
C -0.14 -1.56 1.56
O 0.70 -1.34 0.44
C 0.36 -0.23 -0.37
C -1.03 -0.37 -0.98
N 1.32 -0.10 -1.43
C 0.54 1.07 0.45
O 1.36 1.17 1.32
C -0.32 2.27 0.11
S 0.06 3.40 -0.95
Cl -1.77 2.27 1.08
H -0.23 -0.66 2.18
H 0.35 -2.34 2.15
H -1.13 -1.90 1.27
H -1.24 0.46 -1.65
H -1.81 -0.41 -0.22
H -1.06 -1.30 -1.55
H 1.24 -0.89 -2.06
H 2.25 -0.11 -1.03

Bond lengths, start to saddle to product (Å; atoms in order): N5-C6 1.45, 1.53, 2.35; O7-H18 0.96, 1.37, 2.82; N5-H18 2.40, 1.24, 1.01